Hydrogen transfer between molecules, calculated (electronic energies, gas phase; relative to separate molecules; products in contact; from a machine-learned potential)

(barrier, reaction energy; kcal/mol)
COC(O)N=N.N#CC1CCS1 | COC(O)[N-]N.N#CC1=[S+]CC1 | 40.0 ± 2.2 | +29.2 ± 2.2
NC(N)=C1CN1.SC1=NC1Cl | NC(N)=C1C[NH2+]1.[S-]C1=NC1Cl | -4.8 ± 0.8 | -12.1 ± 0.8
C=C(O)C=S.CCNCC=O | C=C(O)C=[SH+].CCN/C=C/[O-] | 35.8 ± 2.2 | +33.6 ± 2.1
N/N=C/NO.S=C=C1PCS1 | N[N-]CNO.[S+]#CC1=PCS1 | 28.7 ± 2.1 | +24.1 ± 2.1